Computed reactant, transition state and product (electronic energies, gas phase; from a machine-learned potential, ±0.02 eV)

C=C(C=S)C(C)CC → CCC(C)C1=CSC1 (ring closure (ring of 4))

20
reactant, positions in Å
C 1.97 -1.32 0.54
C 0.87 -0.55 0.62
C -0.05 -0.68 1.76
S -0.07 -1.87 2.88
C 0.56 0.48 -0.44
C 0.22 1.86 0.13
C -0.50 -0.01 -1.44
C -1.86 -0.35 -0.84
H 2.66 -1.21 -0.29
H 2.18 -2.06 1.30
H -0.79 0.11 1.85
H 1.49 0.60 -1.02
H -0.75 1.87 0.64
H 0.98 2.19 0.84
H 0.17 2.59 -0.68
H -0.62 0.76 -2.20
H -0.11 -0.90 -1.94
H -1.80 -1.18 -0.15
H -2.29 0.50 -0.31
H -2.56 -0.63 -1.63

20
transition state, 1.23 eV above the reactant
C 1.63 -1.56 0.62
C 0.76 -0.44 0.72
C 0.08 -0.54 1.91
S 0.15 -2.15 2.47
C 0.58 0.57 -0.39
C 0.08 1.90 0.16
C -0.34 0.01 -1.48
C -1.76 -0.28 -1.03
H 1.87 -2.03 -0.33
H 2.32 -1.76 1.43
H -0.43 0.24 2.45
H 1.55 0.75 -0.85
H -0.88 1.79 0.67
H 0.79 2.33 0.87
H -0.06 2.61 -0.65
H -0.36 0.73 -2.31
H 0.10 -0.91 -1.88
H -1.78 -1.00 -0.21
H -2.27 0.62 -0.69
H -2.35 -0.70 -1.85

20
product, -0.04 eV relative to the reactant
C 1.15 -1.81 0.76
C 0.60 -0.41 0.84
C 0.15 -0.43 2.11
S 0.64 -2.09 2.51
C 0.59 0.64 -0.22
C -0.07 1.92 0.28
C -0.07 0.10 -1.50
C -1.54 -0.27 -1.34
H 0.64 -2.48 0.08
H 2.23 -1.88 0.64
H -0.34 0.29 2.75
H 1.63 0.87 -0.47
H -1.09 1.74 0.60
H 0.48 2.33 1.12
H -0.09 2.67 -0.51
H 0.04 0.86 -2.29
H 0.49 -0.77 -1.84
H -1.67 -0.97 -0.52
H -2.15 0.61 -1.12
H -1.93 -0.72 -2.25

Changing bonds at start, saddle and product (Å; atoms numbered as listed): C1–S4 3.15, 2.44, 1.85